Calculated reactions, lowest barriers found (gas phase, no zero-point energy; reactants and products apart; closed-shell steps only)

reaction, barrier, reaction energy (kJ/mol)
C=C(S)C1CC1.CSC#CCN -> CSC#CCNC(C)(S)C1CC1 | 248 ± 4 | -73 ± 4
C=N[C@@](F)(C#CBr)O[C@H](C)S -> C/N=C(\F)C#CBr.CC(=O)S | 173 ± 3 | -31 ± 3
C=N[C@@](F)(C#CBr)O[C@H](C)S -> C=NC(F)=C=CBr.CC(=O)S | 183 ± 3 | -24 ± 3
C=N[C@@](F)(C#CBr)O[C@H](C)S -> C=NC(O)(F)C#CBr.CC=S | 184 ± 3 | +58 ± 3
C=N[C@@](F)(C#CBr)O[C@H](C)S -> C=NC(=C=C(F)Br)OC(C)S | 217 ± 3 | -9 ± 3
C=N[C@@](F)(C#CBr)O[C@H](C)S -> C=N[C@@]1(F)C=C(Br)S[C@@H](C)O1 | 224 ± 9 | -196 ± 3
C=N[C@@](F)(C#CBr)O[C@H](C)S -> C=CS.C=NC(O)(F)C#CBr | 254 ± 3 | +70 ± 3
CSCC12N=S1N2N.O=CCP -> CS/C=C1/N(N)SN1C(O)CP | 125 ± 4 | +9 ± 4